Calculated relative energies of isomers, kcal/mol (gas phase, no zero-point energy; best shapes found)

isomer,energy
C[C@H]1N[Si@H]2C=N[C@@H]1C2,0.0
C[SiH]1C=N/C(=C\N)C1,6.8 ± 0.6
C[Si@H]1C=N[C@@H](C=N)C1,12.5 ± 0.6
C[Si@H]1C=N[C@]2(CN2)C1,23.7 ± 0.6
C[SiH](C=N)CC=C=N,33.9 ± 0.6

isomer,energy
CCC1C/C(=C(/F)C#CCl)O1,0.0
CCC1C=C(C(F)=C=CCl)O1,1.6 ± 0.8
CC[C@]12C[C@@]1(C(F)=C=CCl)O2,31.6 ± 0.8

isomer,energy
N=CC1=C(CO)CC=C1,0.0
C=C1COC(=C)/C1=C\N,8.1 ± 0.7
C#C/C(=C\N)C(=C)CO,31.0 ± 0.6
C=C=C(C=N)C(=C)CO,37.7 ± 0.7

isomer,energy
CC(C)=CC(=S)C=C=O,0.0
CC(C)=C=C1CC(=O)S1,5.3 ± 0.6
C=C(C)/C=C(/S)C=C=O,8.7 ± 0.6
CC#C/C(S)=C\C(C)=O,14.7 ± 0.6
CC(C)=C=C(S)C=C=O,22.4 ± 0.6
CC1=C(/C(S)=C\C=O)C1,34.7 ± 0.6
CC1=C2[C@H](C(=O)C1)[C@H]2S,35.9 ± 0.6

isomer,energy
C#C[C@H]1C(=O)[C@H]2[C@@H]1N2C(=O)F,0.0
C#C/C=C1\C=CN(C(=O)F)O1,5.8 ± 2.2
C#C[C@H]1C2=C[C@@H]1N(C(=O)F)O2,115.6 ± 2.1

isomer,energy
CC1=C(Cl)N=CC1,0.0
Cl[C@]12CC=N[C@H]1C2,13.6 ± 2.1
C=CN=C=C(C)Cl,33.3 ± 2.1
CC1(Cl)[C]N=CC1,69.6 ± 2.1